[1,3] shift of a group, calculated (gas phase, electronic energies; closed-shell steps only; machine-learned potential)

barrier, reaction energy in eV
C=C(N=O)C(N)Cl>>N/C=C(\CCl)N=O  1.38 ± 0.02  -0.49 ± 0.02
NN=C=C1CC(O)=COC1=S>>N#CC1(N)CC(O)=COC1=S  1.39 ± 0.09  -1.60 ± 0.03
C=C(C)[C@]1(C)O[C@@H]1OC>>COC1OCC(C)=C1C  2.01 ± 0.09  -1.00 ± 0.02
CC[Si]1(C)NC(=O)CC1=O>>CC[Si]1(C)OC(=N)CC1=O  2.88 ± 0.03  0.31 ± 0.03
C=C(C)O/C=N/CCC>>CCC/N=C/CC(C)=O  2.99 ± 0.03  -0.58 ± 0.03
CCN(/C=N/C)C(F)(Cl)OC>>CCN(C)/C=N/C(F)(Cl)OC  3.03 ± 0.04  -0.17 ± 0.03